Computed reactions and their energies (gas phase, electronic energies; products apart; ±2 kcal/mol)

Reactions of CC(C)(N=S)N(O)CO

| product | reaction energy (kcal/mol) |
|---|---|
| CC(C)(N[S-])[N+](=O)CO | -1.1 |
| CC1(C)NSON1CO | -17.0 |
| CC1(C)NSOCN1O | -18.6 |
| C=C(C)N(O)CO.N=S | 24.6 |